Calculated relative energies of isomers, eV (gas phase, electronic energies; best shapes found; from a machine-learned potential)

N=C(F)C/N=C/Cl  0.00
C=N/C(Cl)=C(\N)F  0.21 ± 0.02
NC1(F)CN=C1Cl  0.37 ± 0.02
C=N/C(Cl)=C(/N)F  0.57 ± 0.02

N#CCCS(=O)[O-]  0.00
N#CC/C=S(\[O-])O  1.60 ± 0.02
N#CC/C=S(/[O-])O  1.69 ± 0.02

S/C=C/c1cccs1  0.00
S=CCc1cccs1  0.14 ± 0.02
C1=C[C@H]2SC=C[C@H]2S1  0.16 ± 0.02
C=C1C=CC(C=S)S1  0.77 ± 0.02
[S-]C/C=C1\C=CC=[S+]1  1.80 ± 0.09

COCCC(=S)C(C)=O  0.00
COC/C=C(/S)C(C)=O  0.17 ± 0.03
C=C(O)C(=S)CCOC  0.52 ± 0.03

CO/C(C)=N/C(=O)OC#N  0.00
COC1(OC#N)N=CCO1  0.80 ± 0.03
COC1COC(OC#N)=N1  1.02 ± 0.03

C=CCCS(=O)[O-]  0.00
CC1CC=S([O-])O1  1.29 ± 0.02
C=CC/C=S(/[O-])O  1.59 ± 0.02
C=CC/C=S(\[O-])O  1.59 ± 0.02
C=CCOS(=C)[O-]  1.95 ± 0.02

C[C@]1(P)CCC(=O)N[C@]1(F)Cl  0.00
C[C@]1(P)CCC(O)=N[C@]1(F)Cl  0.37 ± 0.03
CC[C@](C)(P)[C@@](F)(Cl)N=C=O  0.71 ± 0.03
C=C(P)CCC(O)/N=C(\F)Cl  1.98 ± 0.03

C=C1CC(F)=C1CF  0.00
C=C=C(CF)C(=C)F  0.17 ± 0.02
FC[C@]12C[C@H]1C=C2F  0.80 ± 0.02
C[C@]12C[C@]1(F)/C2=C/F  1.38 ± 0.02
CC1=CC(F)=C1CF  1.41 ± 0.02

C=NSC  0.00
CCN=S  0.60 ± 0.09
[CH]NSC  1.76 ± 0.01

S=C(S)Cc1ccccc1  0.00
S=C1C[C@H]2C=CC=C[C@@H]2S1  0.74 ± 0.03
S=C1CC2(C=CC=CC2)S1  1.09 ± 0.03